Calculated reactions, lowest barriers found (gas phase, electronic energies; reactants and products apart; closed-shell steps only)

**F/C(Br)=N\SOC1=CSSC1**

| product | reaction energy (kcal/mol) | barrier (kcal/mol) |
|---|---|---|
| O=C1CSS[C@H]1[C@@](F)(Br)N=S | -5.6 ± 2.1 | 24.7 ± 2.1 |
| F/C(Br)=N\SO/C(C=S)=C/S | +12.3 ± 0.8 | 63.0 ± 2.2 |
| F/C(Br)=N\SOC(C=S)C=S | +20.4 ± 0.8 | 66.0 ± 2.1 |

**C#C/C(Cl)=C(/C)OC(=C)N**

| product | reaction energy (kcal/mol) | barrier (kcal/mol) |
|---|---|---|
| C#CC(Cl)C(C)=O.C=C=N | +16.3 ± 0.7 | 48.4 ± 0.7 |
| C=C1NC=C=C(Cl)C(C)O1 | +0.5 ± 0.7 | 57.0 ± 0.7 |
| C#CC(Cl)C(C)=O.C#CN | +30.4 ± 0.7 | 57.1 ± 0.7 |

**NC1=CCCC1O**

| product | reaction energy (kcal/mol) | barrier (kcal/mol) |
|---|---|---|
| N[C@]12CCC[C@H]1O2 | +8.9 ± 0.5 | 56.1 ± 0.5 |
| NC1=CCC=C1.O | +10.9 ± 0.5 | 67.8 ± 0.5 |
| N=C1CCCC1O | -2.1 ± 0.5 | 73.3 ± 0.5 |
| CC/C=C(/N)C=O | +6.1 ± 0.5 | 87.4 ± 0.5 |
| N/C=C/CCC=O | +11.0 ± 0.5 | 89.3 ± 0.5 |

**NCSC(=O)F.OC1=NCNO1**

| product | reaction energy (kcal/mol) | barrier (kcal/mol) |
|---|---|---|
| NCSC(O)(F)N1CNOC1=O | -15.9 ± 0.8 | 5.0 ± 0.8 |
| NCSC(O)(F)ONCN=C=O | -1.3 ± 0.8 | 29.8 ± 0.8 |
| NCS.O=C(F)N1CN=C(O)O1 | +4.0 ± 0.8 | 39.8 ± 0.8 |
| F.NCSC(=O)OC1=NCNO1 | +5.5 ± 0.8 | 40.6 ± 0.8 |
| NCS[C@](O)(F)[C@]1(O)N=CNO1 | +3.0 ± 0.8 | 65.9 ± 0.9 |